Lowest calculated barriers found (electronic energies, gas phase; reactants and products apart; closed-shell steps only)

Reactant: C=CP(CO)C(C)(C)N
Product: C/C=P/C(C)(C)N.C=O
Barrier: 44 ± 1 kcal/mol
Reaction energy: 22 ± 1 kcal/mol

Reactant: C=CP(CO)C(C)(C)N
Product: C/C=P/CO.C=C(C)N
Barrier: 55 ± 1 kcal/mol
Reaction energy: 23 ± 1 kcal/mol

Reactant: C=CP(CO)C(C)(C)N
Product: CC(C)(N)P1CCOC1
Barrier: 70 ± 1 kcal/mol
Reaction energy: -10 ± 1 kcal/mol

Reactant: C=CP(CO)C(C)(C)N
Product: C=CCP(O)C(C)(C)N
Barrier: 78 ± 1 kcal/mol
Reaction energy: -22 ± 1 kcal/mol

Reactant: C=CP(CO)C(C)(C)N
Product: C=CP(=CO)=C(C)C.N
Barrier: 83 ± 1 kcal/mol
Reaction energy: 60 ± 1 kcal/mol

Reactant: C=CP(CO)C(C)(C)N
Product: C.C=CP(CO)C(C)=N
Barrier: 87 ± 2 kcal/mol
Reaction energy: 12 ± 1 kcal/mol

Reactant: C=C(OC)[C@H]1CC[C@H](N)C1=C
Product: C=C(OC)[C@]12CC[C@H](N)[C@H]1C2
Barrier: 68 ± 1 kcal/mol
Reaction energy: 4 ± 1 kcal/mol

Reactant: C=C(OC)[C@H]1CC[C@H](N)C1=C
Product: C=CC(N)C(=C)/C=C(\C)OC
Barrier: 70 ± 2 kcal/mol
Reaction energy: 17 ± 1 kcal/mol

Reactant: C=C(OC)[C@H]1CC[C@H](N)C1=C
Product: C=CC(C(=C)OC)/C(C)=C/N
Barrier: 89 ± 1 kcal/mol
Reaction energy: 15 ± 1 kcal/mol

Reactant: CNSN(C)O
Product: C=NSNC.O
Barrier: 50 ± 2 kcal/mol
Reaction energy: -24 ± 1 kcal/mol

Reactant: CNSN(C)O
Product: CN=S.CNO
Barrier: 91 ± 1 kcal/mol
Reaction energy: 31 ± 2 kcal/mol

Reactant: CC(N)(CF)CCCO
Product: C=C(CF)CCCO.N
Barrier: 72 ± 1 kcal/mol
Reaction energy: 19 ± 1 kcal/mol

Reactant: CC(N)(CF)CCCO
Product: C=CCC(C)(N)CF.O
Barrier: 72 ± 1 kcal/mol
Reaction energy: 12 ± 1 kcal/mol

Reactant: CC(N)(CF)CCCO
Product: CC([NH3+])([CH-]F)CCCO
Barrier: 75 ± 1 kcal/mol
Reaction energy: 68 ± 1 kcal/mol

Reactant: CC(N)(CF)CCCO
Product: C/C(=C/CCO)CF.N
Barrier: 78 ± 1 kcal/mol
Reaction energy: 16 ± 1 kcal/mol

Reactant: CC(N)(CF)CCCO
Product: C.N=C(CF)CCCO
Barrier: 87 ± 2 kcal/mol
Reaction energy: 17 ± 1 kcal/mol

Reactant: CC(N)(CF)CCCO
Product: CC(=N)CF.CCCO
Barrier: 103 ± 1 kcal/mol
Reaction energy: 18 ± 1 kcal/mol

Reactant: CC1=CCN(C)S1
Product: C=NCCC(C)=S
Barrier: 64 ± 1 kcal/mol
Reaction energy: 1 ± 1 kcal/mol

Reactant: CC1=CCN(C)S1
Product: C/N=C/CC(C)=S
Barrier: 68 ± 2 kcal/mol
Reaction energy: -1 ± 1 kcal/mol

Reactant: CC1=CCN(C)S1
Product: CN/C=C\C(C)=S
Barrier: 71 ± 1 kcal/mol
Reaction energy: -13 ± 1 kcal/mol

Reactant: C=C[C@H]([C@@H](CC)CO)[SiH](C)C
Product: CC[C@H]1CO[C@H](C)[C@H]1[SiH](C)C
Barrier: 53 ± 1 kcal/mol
Reaction energy: -13 ± 1 kcal/mol

Reactant: CNSCC(C)O
Product: C/C=C/SNC.O
Barrier: 69 ± 1 kcal/mol
Reaction energy: 15 ± 1 kcal/mol

Reactant: CNSCC(C)O
Product: C=CCSNC.O
Barrier: 73 ± 1 kcal/mol
Reaction energy: 18 ± 1 kcal/mol

Reactant: CNSCC(C)O
Product: CC=O.CNSC
Barrier: 89 ± 1 kcal/mol
Reaction energy: 17 ± 1 kcal/mol

Reactant: CNSCC(C)O
Product: CNSCC(C)=O.[H][H]
Barrier: 92 ± 1 kcal/mol
Reaction energy: 24 ± 1 kcal/mol

Reactant: N#CO/N=C(\N)OC#N
Product: N#CON(C#N)C(N)=O
Barrier: 40 ± 1 kcal/mol
Reaction energy: -15 ± 1 kcal/mol

Reactant: N#CO/N=C(\N)OC#N
Product: N#CON=C=N.N=C=O
Barrier: 45 ± 1 kcal/mol
Reaction energy: 3 ± 1 kcal/mol

Reactant: N#CO/N=C(\N)OC#N
Product: N#COc1noc(=N)[nH]1
Barrier: 45 ± 1 kcal/mol
Reaction energy: -17 ± 1 kcal/mol

Reactant: N#CO/N=C(\N)OC#N
Product: C#N.N#COC(=N)N=O
Barrier: 69 ± 1 kcal/mol
Reaction energy: 26 ± 2 kcal/mol

Reactant: O=CNC(=O)F.OC1CC=N1
Product: O=C(F)/N=C/O.OC1CC=N1
Barrier: 31 ± 1 kcal/mol
Reaction energy: 13 ± 1 kcal/mol

Reactant: O=CNC(=O)F.OC1CC=N1
Product: O=C(F)N[C@H](O)O[C@H]1CC=N1
Barrier: 40 ± 1 kcal/mol
Reaction energy: -8 ± 1 kcal/mol

Reactant: O=CNC(=O)F.OC1CC=N1
Product: CC(O)/N=C\N(C=O)C(=O)F
Barrier: 80 ± 1 kcal/mol
Reaction energy: -23 ± 1 kcal/mol

Reactant: C=C(C)/C(N=O)=C(/C)N
Product: CC(=N)C(N=O)=C(C)C
Barrier: 32 ± 1 kcal/mol
Reaction energy: 6 ± 1 kcal/mol

Reactant: C=C(C)/C(N=O)=C(/C)N
Product: CC(=N)C1=NOCC1C
Barrier: 46 ± 1 kcal/mol
Reaction energy: -21 ± 1 kcal/mol

Reactant: C=C(C)/C(N=O)=C(/C)N
Product: CC1=C(N=O)C(C)(N)C1
Barrier: 52 ± 1 kcal/mol
Reaction energy: 19 ± 2 kcal/mol

Reactant: C=C(C)/C(N=O)=C(/C)N
Product: C.C=C=C(N=O)C(C)=N
Barrier: 84 ± 1 kcal/mol
Reaction energy: 43 ± 1 kcal/mol

Reactant: CO/N=C(\C=S)C(C)C
Product: CS/C=C(\N=O)C(C)C
Barrier: 65 ± 1 kcal/mol
Reaction energy: 5 ± 1 kcal/mol

Reactant: CO/N=C(\C=S)C(C)C
Product: C.CC(C)c1[c-][s+]on1
Barrier: 72 ± 1 kcal/mol
Reaction energy: 21 ± 1 kcal/mol

Reactant: C/[Si-]=[O+]\[C@H]1C[C@H]1C#N
Product: C[Si@H]1O[C@]12C[C@H]2C#N
Barrier: 48 ± 1 kcal/mol
Reaction energy: 3 ± 1 kcal/mol

Reactant: C/[Si-]=[O+]\[C@H]1C[C@H]1C#N
Product: C=[Si-]/[O+]=C/CCC#N
Barrier: 65 ± 1 kcal/mol
Reaction energy: 32 ± 1 kcal/mol

Reactant: C/[Si-]=[O+]\[C@H]1C[C@H]1C#N
Product: C[Si-]=[OH+].N#CC1C=C1
Barrier: 74 ± 1 kcal/mol
Reaction energy: 37 ± 1 kcal/mol